Easiest reactions found, calculated (gas phase, no zero-point energy; products apart; closed-shell steps only; from a machine-learned potential)

Start: O=CB(O)CF
  OC1OB1CF   activation energy 41 ± 1 kcal/mol, reaction energy +29 ± 1 kcal/mol
  O=CCB(O)F   activation energy 46 ± 1 kcal/mol, reaction energy -60 ± 1 kcal/mol
  OB1OC1CF   activation energy 67 ± 1 kcal/mol, reaction energy -9 ± 1 kcal/mol
  CF.O=BC=O   activation energy 75 ± 1 kcal/mol, reaction energy +19 ± 1 kcal/mol
  C=O.O=BCF   activation energy 99 ± 1 kcal/mol, reaction energy +17 ± 1 kcal/mol

Start: CCC1N=CC1=O
  CC/C=N/C=C=O   activation energy 31 ± 1 kcal/mol, reaction energy -1 ± 1 kcal/mol
  CC/C=N\C=C=O   activation energy 36 ± 1 kcal/mol, reaction energy +1 ± 1 kcal/mol
  C#N.CCC=C=O   activation energy 39 ± 2 kcal/mol, reaction energy +4 ± 1 kcal/mol
  C=C.O=C1C=NC1   activation energy 60 ± 1 kcal/mol, reaction energy +29 ± 1 kcal/mol
  CCC1=NC1C=O   activation energy 79 ± 1 kcal/mol, reaction energy +9 ± 1 kcal/mol
  CC[C@H]1N2[C][C@@]12O   activation energy 96 ± 1 kcal/mol, reaction energy +59 ± 1 kcal/mol
  CCC1=NC=C1O   activation energy 98 ± 1 kcal/mol, reaction energy +40 ± 1 kcal/mol

Start: CCC(N)(F)CC(C)C
  CC/C(N)=C\C(C)C.F   activation energy 41 ± 1 kcal/mol, reaction energy +19 ± 1 kcal/mol
  CCC(=N)CC(C)C.F   activation energy 42 ± 1 kcal/mol, reaction energy +15 ± 1 kcal/mol
  C/C=C(/N)CC(C)C.F   activation energy 43 ± 1 kcal/mol, reaction energy +19 ± 1 kcal/mol
  CC/C(F)=C\C(C)C.N   activation energy 83 ± 1 kcal/mol, reaction energy +24 ± 1 kcal/mol
  CC.CC(C)CC(=N)F   activation energy 103 ± 1 kcal/mol, reaction energy +17 ± 1 kcal/mol
  CC(C)C.CCC(=N)F   activation energy 106 ± 1 kcal/mol, reaction energy +17 ± 1 kcal/mol
  C=CC.CCC(C)(N)F   activation energy 118 ± 1 kcal/mol, reaction energy +23 ± 1 kcal/mol
  CC.CC(C)/C=C(\N)F   activation energy 121 ± 1 kcal/mol, reaction energy +28 ± 1 kcal/mol

Start: CC1CNC(=N)N1C
  C=CCN/C(N)=N/C   activation energy 73 ± 1 kcal/mol, reaction energy +19 ± 1 kcal/mol
  CC(CN)N(C)C#N   activation energy 77 ± 1 kcal/mol, reaction energy +18 ± 1 kcal/mol
  CNC(C)CN=C=N   activation energy 80 ± 1 kcal/mol, reaction energy +24 ± 1 kcal/mol
  CNC(C)CNC#N   activation energy 80 ± 1 kcal/mol, reaction energy +19 ± 1 kcal/mol
  CN1CCCNC1=N   activation energy 110 ± 1 kcal/mol, reaction energy +4 ± 1 kcal/mol